Calculated reactions (electronic energies, gas phase; ±1.8 kJ/mol)

CSCC(Cl)Cl
  CSC(Cl)CCl   barrier 217 kJ/mol
  C[S+]1CC1Cl.[Cl-]   barrier 222 kJ/mol
  CS/C=C/Cl.Cl   barrier 240 kJ/mol
  C=C(Cl)Cl.CS   barrier 339 kJ/mol